Calculated reaction energies (gas phase, electronic energies; reactants and products apart; ±2 kJ/mol)

product, reaction energy (kJ/mol)

**COC(C)C(=N)S**
COC(C)C(N)=S	-49
C/C=C(/N)S.C=O	+76
COC(C)C#N.S	+40
CO/C(C)=C(/N)S	+36
COC(C)=C=N.S	+159

**C/N=C(\C=S)SN**
CN/C(=C\[S-])[S+]=N	+21
C=N/C(=C\S)SN	-9
C/N=C(\C=[SH+])S[NH-]	+176
C=NC1(SN)CS1	-3

**CC1=CC1SN.N#C/C=N\C=O**
C[C@@]12[C@@H](C#N)N=CO[C@@H]1[C@H]2SN	-231
C[C@]1([C@H](C#N)N=C=O)C[C@@H]1SN	-282
CC1=C(SN)C1/N=C/C=N\C=O	-73
CC1(OC/N=C\C#N)C=C1SN	-44
CC1(/N=C/C=N\C=O)C=C1SN	-60
C[C@H]1[C@H](N=C=C=NC=O)[C@H]1SN	-16